Calculated reactions, lowest barriers found (electronic energies, gas phase; products apart; ±0.4 kcal/mol)

C#CNC(=C)O
→ C=C=N.C=C=O: activation energy 38.5 kcal/mol; reaction energy 0.5 kcal/mol  (loss of ketene)
→ OC1=[NH+][C-]=CC1: activation energy 42.4 kcal/mol; reaction energy 12.9 kcal/mol  (ring closure (ring of 5))
→ C#CN.C=C=O: activation energy 47.3 kcal/mol; reaction energy 14.6 kcal/mol  (loss of ketene)
→ C#CNC(C)=O: activation energy 47.4 kcal/mol; reaction energy -23.2 kcal/mol  ([1,3] hydrogen shift)
→ C#CN=C=C.O: activation energy 58.0 kcal/mol; reaction energy 25.3 kcal/mol  (loss of water)
→ C#CO.C=C=N: activation energy 70.4 kcal/mol; reaction energy 34.1 kcal/mol
→ OC1=NC=CC1: activation energy 70.7 kcal/mol; reaction energy -46.7 kcal/mol